Computed reactions and their energies (electronic energies, gas phase; machine-learned potential)

ClC1=N[C]CC1
1. ClC1=NC=CC1; reaction energy -269 ± 9 kJ/mol
2. C=C=NC(=C)Cl; reaction energy -151 ± 9 kJ/mol

* * *

CSC#CN=O
1. C=[S+][C-]=C=NO; reaction energy 84 ± 2 kJ/mol
2. C=[S+]/[C-]=C/N=O; reaction energy 117 ± 2 kJ/mol

* * *

CN/C=C1/NNC1=S
1. C/N=C/C1=C(S)NN1; reaction energy 56 ± 2 kJ/mol
2. C/N=C/C(=N)C(=N)S; reaction energy -124 ± 2 kJ/mol

* * *

CNC#CC#CN
1. CNC1=C=C1[C]N; reaction energy 157 ± 2 kJ/mol
2. C/N=C\C#C[C]N; reaction energy 39 ± 2 kJ/mol
3. C[NH+]=C=C=C=C[NH-]; reaction energy 33 ± 2 kJ/mol
4. CNC1=C=C=C1N; reaction energy 195 ± 2 kJ/mol
5. CN[C]C=C=C=N; reaction energy 67 ± 2 kJ/mol